Calculated reactions, lowest barriers found (electronic energies, gas phase; reactants and products apart; closed-shell steps only)

product, barrier, reaction energy (kcal/mol)

N[C@]1(CO)O[C@H]1CCl
N=C(CO)C(O)CCl	31.4 ± 0.6	-10.8 ± 0.6
N/C(=C\O)C(O)CCl	41.1 ± 0.6	-10.9 ± 0.6
N/C(=C/O)C(O)CCl	52.7 ± 0.6	-9.4 ± 0.6
NC(O)(/C=C/Cl)CO	63.9 ± 0.6	-9.8 ± 0.6
NC(O)(/C=C\Cl)CO	68.5 ± 0.6	-9.4 ± 0.6
C=C1OC1(N)CO.Cl	74.0 ± 0.6	21.8 ± 0.6
C=CCl.NC(=O)CO	74.4 ± 0.6	-10.8 ± 0.6


CO/C(C)=N/N([SiH3])C=O
CO/C(C)=N/N=C/O[SiH3]	14.6 ± 0.6	-4.1 ± 0.6
C=C(OC)N1C(O)N1[SiH3]	63.6 ± 0.7	45.6 ± 0.6
COC(C)N1[SiH2]N1C=O	69.0 ± 0.7	22.8 ± 0.7
CO/C(C)=N/[SiH2]NC=O	69.1 ± 0.7	-52.0 ± 0.6
C=C([N-]N([SiH3])C=O)[OH+]C	84.9 ± 0.7	70.3 ± 0.7


CN(C=O)NS.N#CC(=O)Cl
CN(C=O)N(S)C(=N)C(=O)Cl	55.1 ± 0.8	-16.6 ± 0.8


CN(C)C1=CC1.O=NC1CCS1
CN(C)C1=C[C@H]1ON[C@H]1CCS1	14.1 ± 0.8	-26.2 ± 0.8


C[C@H]1C(=O)OCN[C@H]1O
CC(C=O)C(=O)OCN	42.3 ± 0.6	6.7 ± 0.6


CN1CON=C(F)N1
C=NC.N=C(F)N=O	50.7 ± 0.6	24.3 ± 0.6
C=NCO/N=C(\N)F	64.7 ± 2.1	-13.3 ± 0.6
C/N=C\ONC(=N)F	66.6 ± 0.6	-11.4 ± 0.6


CC[C@H]1C(O)=C(O)[C@H]1Cl
CC/C=C(O)\C(O)=C\Cl	33.8 ± 0.6	-5.0 ± 0.6
CCCC(Cl)C(O)=C=O	79.3 ± 0.7	0.3 ± 0.6
CCC(CCl)C(O)=C=O	83.1 ± 0.7	3.9 ± 0.6


C/C=C(\C)C#COCCC
C/C=C(\C)C=C=O.C=CC	34.4 ± 0.4	-14.4 ± 0.4
CCCO[C]C1=C(C)C1C	57.4 ± 0.4	47.3 ± 0.4